Lowest calculated barriers found (electronic energies, gas phase; reactants and products apart; from a machine-learned potential)

reactant: C=C1C=C(S)N1.CC1(N=N)SC1=O
product: C=C1N[C@@]2(S)OC(=S)[C@@](C)(N=N)[C@@H]12
barrier: 0.79 ± 0.04 eV
reaction energy: -1.83 ± 0.04 eV

reactant: CC(=O)C(C=[OH+])[Si](C)(C)C
product: CC(/C=C/O)=[O+]/[Si](C)(C)C
barrier: 0.82 ± 0.03 eV
reaction energy: -0.96 ± 0.03 eV

reactant: CC(=O)C(C=[OH+])[Si](C)(C)C
product: CC1=[O+][C@@H](O)[C@H]1[Si](C)(C)C
barrier: 0.96 ± 0.03 eV
reaction energy: 0.61 ± 0.03 eV

reactant: CC(=O)C(C=[OH+])[Si](C)(C)C
product: CC(=O)/C(=C/[OH2+])[Si](C)(C)C
barrier: 3.36 ± 0.03 eV
reaction energy: 1.75 ± 0.03 eV

reactant: CC(=O)C(C=[OH+])[Si](C)(C)C
product: C=C(O)C(C=[OH+])[Si](C)(C)C
barrier: 3.45 ± 0.03 eV
reaction energy: 0.54 ± 0.03 eV

reactant: CN1CNC1CN
product: C/N=C/CN.C=N
barrier: 2.33 ± 0.09 eV
reaction energy: 0.35 ± 0.02 eV

reactant: CN1CNC1CN
product: C=NC.N=CCN
barrier: 2.35 ± 0.09 eV
reaction energy: 0.32 ± 0.02 eV

reactant: CN1CNC1CN
product: CN(/C=C/N)CN
barrier: 3.24 ± 0.02 eV
reaction energy: -0.35 ± 0.02 eV

reactant: C=CC(C)C(C)(C)Cl
product: C=CC(C)C(=C)C.Cl
barrier: 2.14 ± 0.02 eV
reaction energy: 0.90 ± 0.02 eV

reactant: C=CC(C)C(C)(C)Cl
product: C/C=C/C.C=C(C)Cl
barrier: 2.70 ± 0.03 eV
reaction energy: 1.03 ± 0.02 eV

reactant: C=CC(C)C(C)(C)Cl
product: C/C=C\C.C=C(C)Cl
barrier: 2.78 ± 0.03 eV
reaction energy: 1.08 ± 0.02 eV

reactant: C=CC(C)C(C)(C)Cl
product: C[C@@H]1CCC[C@@]1(C)Cl
barrier: 4.61 ± 0.02 eV
reaction energy: -0.67 ± 0.02 eV

reactant: C=CC(C)C(C)(C)Cl
product: C[C@@H]1CCC[C@]1(C)Cl
barrier: 4.81 ± 0.02 eV
reaction energy: -0.75 ± 0.02 eV

reactant: NCC(N)(O)OCO
product: NCC(N)=O.OCO
barrier: 1.49 ± 0.02 eV
reaction energy: 0.02 ± 0.02 eV

reactant: NCC(N)(O)OCO
product: N.NCC(=O)OCO
barrier: 1.57 ± 0.02 eV
reaction energy: -0.02 ± 0.02 eV

reactant: NCC(N)(O)OCO
product: C=O.NCC(N)(O)O
barrier: 2.26 ± 0.02 eV
reaction energy: 0.73 ± 0.02 eV

reactant: NCC(N)(O)OCO
product: N=C(CN)OCO.O
barrier: 2.41 ± 0.03 eV
reaction energy: 0.57 ± 0.02 eV

reactant: NCC(N)(O)OCO
product: N=C(O)CN.OCO
barrier: 2.62 ± 0.02 eV
reaction energy: 0.55 ± 0.02 eV

reactant: N=C=C1NS1
product: N=C1SC1=N
barrier: 0.80 ± 0.09 eV
reaction energy: -1.49 ± 0.02 eV

reactant: N=C=C1NS1
product: N=C=C=[NH+][S-]
barrier: 1.37 ± 0.09 eV
reaction energy: 0.06 ± 0.02 eV

reactant: C=C(/C=C(/C)CF)CF
product: CC(=C\F)/C=C(\C)CF
barrier: 1.50 ± 0.03 eV
reaction energy: -0.12 ± 0.03 eV

reactant: C=C(/C=C(/C)CF)CF
product: CC1(CF)C=C(CF)C1
barrier: 1.79 ± 0.03 eV
reaction energy: 0.27 ± 0.03 eV

reactant: C=C(/C=C(/C)CF)CF
product: C=C(C)C=C(CF)CF
barrier: 2.37 ± 0.03 eV
reaction energy: 0.04 ± 0.03 eV

reactant: C=C(/C=C(/C)CF)CF
product: C=C(CF)[C@@H]1[C@H](C)[C@H]1F
barrier: 3.19 ± 0.03 eV
reaction energy: 0.39 ± 0.03 eV

reactant: CCCC(=S)C(C)CC
product: C/C=C(\S)CCC.C=C
barrier: 2.29 ± 0.03 eV
reaction energy: 1.26 ± 0.03 eV

reactant: CCCC(=S)C(C)CC
product: C=C.C=C(S)C(C)CC
barrier: 2.32 ± 0.03 eV
reaction energy: 1.31 ± 0.03 eV

reactant: CCCC(=S)C(C)CC
product: C=C[C@@H](C)[C@@H](S)CCC
barrier: 2.64 ± 0.03 eV
reaction energy: 0.33 ± 0.03 eV

reactant: CCCC(=S)C(C)CC
product: CCC/C(S)=C(/C)CC
barrier: 2.68 ± 0.03 eV
reaction energy: 0.12 ± 0.03 eV

reactant: CCCC(=S)C(C)CC
product: CC/C=C(\S)C(C)CC
barrier: 2.70 ± 0.03 eV
reaction energy: 0.16 ± 0.03 eV

reactant: CCCC(=S)C(C)CC
product: C=CCC.CCCC=S
barrier: 3.12 ± 0.09 eV
reaction energy: 1.30 ± 0.03 eV